Computed reactions and their energies (electronic energies, gas phase; reactants and products apart; closed-shell steps only; ±0.7 kcal/mol)

{"reactant": "C=C(CCOC)C(=C)NC", "reactions_kcal_mol": [{"product": "C=C(CCOC)/C(C)=N\\C", "reaction_energy": -1.2, "type": "[1,3] hydrogen shift"}, {"product": "C/N=C1\\CCC1CCOC", "reaction_energy": 1.5}, {"product": "C=C(CC)C(=C)NC.C=O", "reaction_energy": 8.2, "type": "loss of formaldehyde"}]}

* * *

{"reactant": "CC(=O)C(C=S)(ON)ON", "reactions_kcal_mol": [{"product": "CC(=O)/C(=C/S)ON.N=O", "reaction_energy": 21.3}, {"product": "C/C(O)=C(/C=S)ON.N=O", "reaction_energy": 23.3}, {"product": "C[C@@]1(O)NO[C@@]1(C=S)ON", "reaction_energy": 7.2}, {"product": "C=C1OSCC1(ON)ON", "reaction_energy": 11.3}, {"product": "C=C1OC(S)C1(ON)ON", "reaction_energy": 15.7}, {"product": "CC(=O)C(=C=S)ON.NO", "reaction_energy": 19.1}]}

* * *

{"reactant": "C=CC1=C=CNNC1", "reactions_kcal_mol": [{"product": "C=CC#CC=N.C=N", "reaction_energy": -6.4, "type": "retro-[4+2] cycloaddition"}, {"product": "C#CC(=C)C=C.N=N", "reaction_energy": 12.4, "type": "retro-[4+2] cycloaddition"}, {"product": "CC1C2=C1CNN=C2", "reaction_energy": 1.9}, {"product": "C=CC1=C[C]NNC1", "reaction_energy": -8.8, "type": "[1,2] hydrogen shift"}]}

* * *

{"reactant": "C1=NOCCO1.O[C@@H]1OC[C@H]1S", "reactions_kcal_mol": [{"product": "O[C@@H]1OC[C@H]1SN1COCCO1", "reaction_energy": -0.3, "type": "addition"}]}